Calculated barriers (gas phase, no zero-point energy; relative to separate molecules; closed-shell steps only; machine-learned potential)

product, barrier (kJ/mol)

Reactions of C=C1CNN1O.CCN(C)NO
CCN(C)N(O)C1(C)CNN1O	324 ± 4

Reactions of COC(C)(S)C(C)(C)NC=O
CC(=S)C(C)(C)NC=O.CO	159 ± 3
C=C(OC)C(C)(C)NC=O.S	275 ± 3

Reactions of C[C@@]1(Br)CO[C@H]1N
C/C(Br)=C\N.C=O	184 ± 2
CC(Br)COC=N	379 ± 2

Reactions of CCC(NC)OCOC
CC/C=N\C.COCO	190 ± 3
CC/C=N\C.COC=O.[H][H]	255 ± 3
C.CCC(NC)OC=O	407 ± 3
CNC(O)CCCOC	436 ± 3

Reactions of C=C1COC1Cl.F[C@@]1(Br)S[C@@H]1S
F[C@@]1(Br)S[C@@H]1SC[C@H]1CO[C@H]1Cl	189 ± 4
C[C@]1(S[C@H]2S[C@@]2(F)Br)CO[C@H]1Cl	190 ± 9
F[C@@]1(Br)S[C@@H]1SC[C@@H]1CO[C@H]1Cl	194 ± 4

Reactions of CB(CO)NO.O=C(Cl)CC12N=S1O2
CB(CO)NOC(O)(Cl)CC12N=S1O2	158 ± 4